Calculated reactions, lowest barriers found (gas phase, no zero-point energy; reactants and products apart; closed-shell steps only)

# N#CP1C=CC1.[O-]C(F)=C=[NH+]P
- N#CP1CC(C(=O)F)C1.[C-]#[N+]P: ΔE = -42.4 ± 0.8 kcal/mol, barrier 20.4 ± 0.9 kcal/mol
- N=C(C(=O)F)P1C=CC1.[C-]#[N+]P: ΔE = -17.1 ± 0.8 kcal/mol, barrier 25.2 ± 0.8 kcal/mol
- N#CP1CC(/C(=N/P)C(=O)F)C1: ΔE = -61.0 ± 0.8 kcal/mol, barrier 26.3 ± 0.8 kcal/mol  (addition)
- N#CP1CC(/C(=N\P)C(=O)F)C1: ΔE = -61.1 ± 0.9 kcal/mol, barrier 26.6 ± 0.8 kcal/mol  (addition)

* * *

# CCC#CCC=S
- CCc1cccs1: ΔE = -51.2 ± 0.5 kcal/mol, barrier 38.6 ± 0.5 kcal/mol
- CC=C=C1CC1S: ΔE = 16.9 ± 0.5 kcal/mol, barrier 43.8 ± 0.6 kcal/mol
- C=C=C(C=S)CC: ΔE = -6.2 ± 0.5 kcal/mol, barrier 53.3 ± 0.5 kcal/mol  ([1,3] shift of a group)
- CCC#C/C=C/S: ΔE = -3.0 ± 0.5 kcal/mol, barrier 55.1 ± 0.5 kcal/mol  ([1,3] hydrogen shift)

* * *

# C[C@H](SCF)[Si@H](O)C=O
- C=O.CC1[Si-](O)[S+]1CF: ΔE = 40.9 ± 0.6 kcal/mol, barrier 50.4 ± 0.6 kcal/mol  (loss of formaldehyde)
- C[C@@H](C=O)[Si@@H](O)SCF: ΔE = -27.0 ± 0.6 kcal/mol, barrier 59.5 ± 0.7 kcal/mol
- CC[Si](O)(C=O)SCF: ΔE = -25.4 ± 0.6 kcal/mol, barrier 67.6 ± 0.6 kcal/mol
- CC(SCF)/[Si](O)=C\O: ΔE = 33.0 ± 0.6 kcal/mol, barrier 68.4 ± 0.6 kcal/mol  ([1,3] hydrogen shift)
- C=C[SiH](O)C=O.FCS: ΔE = 25.1 ± 0.6 kcal/mol, barrier 70.9 ± 0.7 kcal/mol

* * *

# C=C(N)OC1(N(C)C)CC1
- CN(C)C1(CC(N)=O)CC1: ΔE = -31.1 ± 0.7 kcal/mol, barrier 45.5 ± 0.7 kcal/mol  ([1,3] shift of a group)
- C=C=N.C[NH+](C)C1([O-])CC1: ΔE = 50.4 ± 0.7 kcal/mol, barrier 47.9 ± 0.7 kcal/mol
- C=C(CCC(N)=O)N(C)C: ΔE = -41.0 ± 0.7 kcal/mol, barrier 48.0 ± 0.7 kcal/mol
- CC(=N)OC1(N(C)C)CC1: ΔE = -11.9 ± 0.7 kcal/mol, barrier 57.0 ± 0.7 kcal/mol  ([1,3] hydrogen shift)
- C=C=N.CN(C)C1(O)CC1: ΔE = 23.5 ± 0.7 kcal/mol, barrier 58.9 ± 0.7 kcal/mol

* * *

# O=NP1C=C1
- O=NC1C=P1: ΔE = -3.9 ± 2.0 kcal/mol, barrier 20.1 ± 2.0 kcal/mol  ([1,3] shift of a group)
- C#C.[O-][N+]#P: ΔE = -10.9 ± 2.0 kcal/mol, barrier 22.8 ± 2.0 kcal/mol  (retro-[2+1] cycloaddition)
- [O-][NH+]=P1=C=C1: ΔE = 22.6 ± 2.0 kcal/mol, barrier 49.5 ± 2.0 kcal/mol  ([1,3] hydrogen shift)

* * *

# C=CC(O)(O)C(=O)C#N
- C#N.C=CC(=O)O.[C-]#[O+]: ΔE = -4.3 ± 0.6 kcal/mol, barrier 45.0 ± 0.7 kcal/mol
- C=CC(=O)C(=O)C#N.O: ΔE = 9.9 ± 0.6 kcal/mol, barrier 45.4 ± 0.6 kcal/mol  (loss of water)
- O=C=C=NCC=C(O)O: ΔE = 39.1 ± 0.6 kcal/mol, barrier 48.0 ± 0.6 kcal/mol  ([3,3] sigmatropic shift)
- C[C@H]1O[C@]1(O)C(=O)C#N: ΔE = 8.3 ± 0.6 kcal/mol, barrier 67.5 ± 0.7 kcal/mol
- C/C=C(/O)OC(=O)C#N: ΔE = -6.5 ± 0.6 kcal/mol, barrier 67.6 ± 0.6 kcal/mol
- C=CC1(O)OC(=N)C1=O: ΔE = 10.8 ± 0.6 kcal/mol, barrier 74.6 ± 0.6 kcal/mol

* * *

# CC[C@H]1[C@H]2N1C[Si@]2(O)Cl
- C=NC(/C=[Si](/O)Cl)CC: ΔE = 23.0 ± 0.6 kcal/mol, barrier 38.7 ± 0.7 kcal/mol
- CCC1CN1C[Si](=O)Cl: ΔE = 21.8 ± 0.6 kcal/mol, barrier 55.2 ± 0.6 kcal/mol
- CC[C@H]1[C@H]([Si](=O)Cl)N1C: ΔE = 18.3 ± 0.6 kcal/mol, barrier 59.5 ± 0.6 kcal/mol
- C/C=C\[C@H]1NC[Si@]1(O)Cl: ΔE = -3.4 ± 0.6 kcal/mol, barrier 74.7 ± 0.6 kcal/mol

* * *

# C=C(/C=C/[Si](C)(C)C)NC(C)=O
- C=C(/C=C/[Si](C)(C)C)/N=C(\C)O: ΔE = 10.1 ± 0.8 kcal/mol, barrier 43.4 ± 0.8 kcal/mol  ([1,3] hydrogen shift)
- CC(=O)/N=C(C)/C=C/[Si](C)(C)C: ΔE = 3.2 ± 0.8 kcal/mol, barrier 81.4 ± 0.9 kcal/mol
- C.C=C(/C=C/[Si](C)(C)C)N=C=O: ΔE = 14.2 ± 0.8 kcal/mol, barrier 84.5 ± 0.8 kcal/mol  (loss of methane)

* * *

# C=COC=O.CCN(N)CC
- CCN(CC)NC(C)OC=O: ΔE = -28.8 ± 0.8 kcal/mol, barrier 48.1 ± 0.8 kcal/mol  (addition)

* * *

# C=C[C@H](OC(=O)CP(C)C)[C@@H]1CO1
- CP(C)CC(=O)OC/C=C/C1CO1: ΔE = 0.5 ± 0.9 kcal/mol, barrier 47.1 ± 0.9 kcal/mol  ([3,3] sigmatropic shift)
- CP(C)CC(=O)O/C=C\CCC=O: ΔE = -22.3 ± 0.9 kcal/mol, barrier 62.5 ± 2.2 kcal/mol
- C=CC(CC=O)OC(=O)CP(C)C: ΔE = -19.6 ± 0.9 kcal/mol, barrier 64.2 ± 2.2 kcal/mol
- C=C=CC1CO1.CP(C)CC(=O)O: ΔE = 26.1 ± 0.9 kcal/mol, barrier 65.1 ± 0.9 kcal/mol
- C=CC(OC(=O)CP(C)C)C(C)=O: ΔE = -26.4 ± 0.9 kcal/mol, barrier 66.1 ± 2.2 kcal/mol
- C=C/C(=C\CO)OC(=O)CP(C)C: ΔE = -12.2 ± 0.9 kcal/mol, barrier 66.8 ± 0.9 kcal/mol
- C=C[C@H](O)[C@@H]1CO1.CP(C)C=C=O: ΔE = 34.1 ± 0.9 kcal/mol, barrier 76.9 ± 0.9 kcal/mol

* * *

# CNC#CN=C=C(C)C
- CN=C=C1N=C1C(C)C: ΔE = 3.1 ± 0.6 kcal/mol, barrier 60.4 ± 0.6 kcal/mol
- C#CNC.C=C(C)C#N: ΔE = -10.3 ± 0.6 kcal/mol, barrier 67.5 ± 0.6 kcal/mol
- CC(C)=C=NC(C)=C=N: ΔE = -24.5 ± 0.6 kcal/mol, barrier 69.0 ± 2.1 kcal/mol  ([1,3] shift of a group)
- C/N=C\C#[N+][C-]=C(C)C: ΔE = 7.9 ± 0.6 kcal/mol, barrier 72.1 ± 0.7 kcal/mol  ([1,2] hydrogen shift)

* * *

# CO[C@H](Cl)N1C[C@H](C)O1
- C=NC(Cl)OC.CC=O: ΔE = -23.3 ± 0.6 kcal/mol, barrier 46.2 ± 2.1 kcal/mol  (retro-[2+2] cycloaddition)
- CO/C=N\CC(C)OCl: ΔE = -5.8 ± 0.6 kcal/mol, barrier 48.2 ± 0.6 kcal/mol
- CO[C@H](Cl)N1[CH-][C@H](C)[OH+]1: ΔE = 87.7 ± 0.7 kcal/mol, barrier 90.6 ± 0.6 kcal/mol  (hydrogen shift)
- CO[C@H](Cl)/N=C/[C@H](C)O: ΔE = -45.8 ± 0.6 kcal/mol, barrier 114.1 ± 0.7 kcal/mol